Calculated reaction energies (electronic energies, gas phase; reactants and products apart; machine-learned potential)

[O-]C12[N+]#S1=C2Br
  O=C1N2SC12Br   ΔE 4.0 ± 2.0 kcal/mol


N/C=C\CCN[SiH3]
  N=CCCCN[SiH3]   ΔE -0.2 ± 0.5 kcal/mol
  NCC1CCN[SiH2]1   ΔE -15.4 ± 0.5 kcal/mol
  C=CCN.C=N[SiH3]   ΔE 33.2 ± 0.5 kcal/mol
  NC1CCCN1[SiH3]   ΔE -9.2 ± 0.5 kcal/mol
  C=CC=N.CN[SiH3]   ΔE 23.6 ± 0.5 kcal/mol


C=CC(N)(O)F.N#CC(N)O
  C[C@@H](N=C=C(N)O)[C@@](N)(O)F   ΔE 5.5 ± 0.8 kcal/mol
  C=C[C@@](N)(F)OC(=N)[C@@H](N)O   ΔE -7.6 ± 0.8 kcal/mol
  N#C[C@@H](O)NCC[C@@](N)(O)F   ΔE -20.1 ± 0.8 kcal/mol


COC(Br)(SC)C(=O)C=O
  C=S.CO/C(Br)=C(/O)C=O   ΔE 24.7 ± 0.7 kcal/mol
  C=O.CS/C(Br)=C(/O)C=O   ΔE 7.2 ± 0.7 kcal/mol
  CSC1(Br)OCO/C1=C\O   ΔE -1.2 ± 0.7 kcal/mol


C/C=C(/S)C(CC)CO
  C=O.CC/C=C(\S)CC   ΔE 19.2 ± 0.6 kcal/mol
  CCC(=S)C(CC)CO   ΔE -4.0 ± 0.6 kcal/mol
  C=C.CC/C(S)=C/CO   ΔE 27.3 ± 0.6 kcal/mol
  C=C(CC)/C(S)=C\C.O   ΔE 9.6 ± 0.6 kcal/mol
  CC[C@@H]1CO[C@@H](C)[C@H]1S   ΔE -8.2 ± 0.6 kcal/mol


CNC1CC(=O)N(OC)C1
  C=O.CNC1CN=C(O)C1   ΔE -13.0 ± 0.7 kcal/mol
  C=C(O)N(C/C=N/C)OC   ΔE 33.3 ± 0.7 kcal/mol
  CNC1C=C(O)N(OC)C1   ΔE 20.8 ± 0.7 kcal/mol
  CNC(/C=N/OC)CC=O   ΔE 19.8 ± 0.7 kcal/mol


N#C[C@@H]1N2C[C@@]12N=O
  C=N/C(=C\C#N)N=O   ΔE -27.7 ± 2.1 kcal/mol
  N#C/C=N\CC#[N+][O-]   ΔE -29.6 ± 0.6 kcal/mol
  N#CC1=NC/C1=N/O   ΔE -35.1 ± 0.6 kcal/mol
  N#CC1N=C/C1=N\O   ΔE -34.3 ± 0.6 kcal/mol
  N=C=CC1(N=O)C=N1   ΔE 8.8 ± 0.6 kcal/mol


C/N=C\BC1=CC1
  C=[N+]=C[BH-]1[C@@H]2C[C@@H]12   ΔE 11.0 ± 0.5 kcal/mol


C=C=C(C)OP
  CC#CC[PH2]=O   ΔE -21.0 ± 0.4 kcal/mol
  C=C[C-](C)[O+]=P   ΔE 5.5 ± 2.0 kcal/mol
  C=C(P)C(C)=O   ΔE -22.4 ± 0.4 kcal/mol
  CC#CC.O=P   ΔE 9.8 ± 0.4 kcal/mol


C/N=C1\C(Cl)=C(N)NC2CN12
  C/N=C1\C(Cl)=C([NH-])[NH2+]C2CN12   ΔE 35.8 ± 0.8 kcal/mol
  C/N=C1/NCC=NC(N)=C1Cl   ΔE -19.5 ± 0.8 kcal/mol


N/C=C(/N)Br.OC1(O)OC1F
  N/C=C(\Br)NC(F)C(O)(O)O   ΔE -40.3 ± 0.8 kcal/mol


C[C@@]1(N)BNCS[C@@]1(C)Br
  Br.C=C1SCNBC1(C)N   ΔE 21.7 ± 0.7 kcal/mol
  C[C@@]1(N)[BH2-][NH+]=CS[C@@]1(C)Br   ΔE 22.7 ± 0.7 kcal/mol
  C=C1BNCSC1(C)Br.N   ΔE 11.2 ± 0.7 kcal/mol
  C=C(Br)C(C)(N)BNCS   ΔE 17.8 ± 0.7 kcal/mol
  CS[C@@](C)(Br)[C@](C)(N)B=N   ΔE 16.4 ± 0.7 kcal/mol